Lowest calculated barriers found (gas phase, no zero-point energy; reactants and products apart; closed-shell steps only)

**C=C(S)C(=C)C(=C)OCl**

| product | barrier (kcal/mol) | reaction energy (kcal/mol) |
|---|---|---|
| C=C(S)C(=C)C(=O)CCl | 27 ± 2 | -51 ± 1 |
| C=C(OCl)/C(C)=C1\CS1 | 41 ± 1 | 3 ± 1 |
| C=C(OCl)C(=C)C(C)=S | 56 ± 1 | -3 ± 1 |

---

**C=NC(CN)CNC**

| product | barrier (kcal/mol) | reaction energy (kcal/mol) |
|---|---|---|
| C/N=C/CN.C=NC | 49 ± 1 | 19 ± 1 |
| CN1CNC(CN)C1 | 50 ± 1 | -8 ± 1 |
| C=NC(=C)CNC.N | 66 ± 1 | 14 ± 1 |
| CNCC(C=N)NC | 69 ± 1 | 0 ± 1 |
| C=N.C=NCCNC | 105 ± 1 | 25 ± 1 |

---

**C1CB2N=C2C1.CSS**

| product | barrier (kcal/mol) | reaction energy (kcal/mol) |
|---|---|---|
| CSSC1CCCB=N1 | -2 ± 1 | -77 ± 1 |

---

**C[C@H](N)[C@@](C)(O)P**

| product | barrier (kcal/mol) | reaction energy (kcal/mol) |
|---|---|---|
| CC(=P)C(C)N.O | 47 ± 1 | 12 ± 1 |
| CC(=O)C(C)N.P | 57 ± 1 | 10 ± 1 |
| CC(=O)C(C)P.N | 57 ± 1 | 0 ± 1 |
| C=C(P)C(C)N.O | 69 ± 1 | 15 ± 1 |
| C=CC(C)(O)P.N | 72 ± 1 | 19 ± 1 |
| C.CC(N)C(=O)P | 89 ± 1 | 9 ± 1 |
| CC(=O)P.CCN | 95 ± 1 | 14 ± 1 |

---

**CCC(O)(OC)C(C)(C)Cl**

| product | barrier (kcal/mol) | reaction energy (kcal/mol) |
|---|---|---|
| CCC(=O)C(C)(C)Cl.CO | 45 ± 1 | 7 ± 1 |
| CCC(C)(C)C(=O)OC.Cl | 47 ± 1 | -10 ± 1 |
| C=C(C)C(O)(CC)OC.Cl | 50 ± 1 | 16 ± 1 |
| C/C=C(\O)C(C)(C)Cl.CO | 64 ± 1 | 16 ± 1 |
| CC(C)Cl.CCC(=O)OC | 83 ± 1 | -7 ± 1 |
| CC.COC(=O)C(C)(C)Cl | 84 ± 1 | -4 ± 1 |

---

**C=CCN(O)/C(O)=C(/C)C=C**

| product | barrier (kcal/mol) | reaction energy (kcal/mol) |
|---|---|---|
| C=CC1(C)CCCN(O)C1=O | 49 ± 1 | -41 ± 1 |

---

**C[C@H](O)[C@@]1(C)[C@@H](P)[C@H]1Cl**

| product | barrier (kcal/mol) | reaction energy (kcal/mol) |
|---|---|---|
| C[C@@H]([C@H](C)O)[C@H](Cl)C=P | 64 ± 2 | -7 ± 1 |

---

**COC1(OCN)CC1**

| product | barrier (kcal/mol) | reaction energy (kcal/mol) |
|---|---|---|
| C=N.COC1(O)CC1 | 55 ± 1 | 18 ± 1 |
| COCN.O=C1CC1 | 57 ± 1 | 24 ± 1 |
| COC(=O)CCCN | 61 ± 2 | -42 ± 1 |
| C=CC(OC)OCN | 74 ± 1 | -5 ± 1 |
| COC1=CC1.NCO | 85 ± 1 | 45 ± 1 |
| CO.NCOC1=CC1 | 87 ± 1 | 45 ± 1 |